Addition: 16 computed examples (electronic energies, gas phase; relative to separate molecules; closed-shell steps only; from a machine-learned potential)

barrier, reaction energy in eV
- C=CP(C)N.Cl/C(Br)=C1/CP1 → CP(N)CCP1C/C1=C(/Cl)Br: 2.42 ± 0.04, -1.30 ± 0.03
- N#CC=S.O/C=N\C1CS1 → N=C(C=S)C(O)/N=C1\CS1: 2.12 ± 0.03, -0.11 ± 0.03
- C=CCCON.Oc1cnoc1 → C=C(CCON)C1ONC=C1O: 2.66 ± 0.04, 0.18 ± 0.04
- C=CC(C)C=O.CP1CCC1=O → C/C(C=O)=C/COC1CCP1C: 1.82 ± 0.04, -0.14 ± 0.04
- C#CSC(F)=S.C=C(N)C(=C)Cl → C#CSC(F)SCC(=N)C(=C)Cl: 0.92 ± 0.04, -0.59 ± 0.04
- O=COC(=O)F.SSC1=NNC1 → O=CO[C@](O)(F)[C@@]1(SS)CN=N1: 1.56 ± 0.04, -0.47 ± 0.04
- N/C(O)=C(/N)S.Nc1ccnoc1=O → NC1=CC=NOC1(O)N/C(S)=C(/N)O: 1.84 ± 0.04, 0.04 ± 0.04
- N=C=C1CC1Cl.O=C(Cl)C1=NS1 → N#C[C@]1(O[C@H](Cl)C2=NS2)C[C@H]1Cl: 1.35 ± 0.04, -1.35 ± 0.04
- C/C=C(/F)C=O.C[C@H]1[C@H](N)[C@H]1Cl → C[C@@H](/C(F)=C\O)[C@]1(C)[C@H](N)[C@H]1Cl: 2.49 ± 0.04, -0.71 ± 0.04
- C/C=C1\OB1O.FC12CN1N2 → C/C=C1\O[B-]1(O)[NH+]1N2CC21F: -0.16 ± 0.03, -0.50 ± 0.03
- COC(=S)CBr.O=c1ccos1 → CO/C(=C\Br)SOC1C=COS1: 2.99 ± 0.04, 1.52 ± 0.04
- C=CP(C)N.Cl/C(Br)=C1/CP1 → CC(P(C)N)P1C/C1=C(/Cl)Br: 2.32 ± 0.03, -1.33 ± 0.03
- CC(F)(F)CCl.N=C1C=C1N=O → NC1=CC1(CC(F)(F)CCl)N=O: 2.88 ± 0.09, -1.56 ± 0.09
- C=NCCN=N.NNC(N)S → CN(CCN=N)SC(N)NN: 3.54 ± 0.03, -0.28 ± 0.03
- CSC1C=C1.N/C=C(/S)CO → CS[C@H]1C[C@@H]1[C@@](S)(C=N)CO: 0.64 ± 0.03, -2.41 ± 0.03
- C/C=N/C(N)=S.CC[SiH2]O → CC/N=C(/N)S[SiH](O)CC: 0.69 ± 0.03, -1.57 ± 0.03